Computed barriers for different R in [R]C(=O)CC(=O)COC ([1,3] hydrogen shift) (gas phase, electronic energies; closed-shell steps only; lowest routes found)

R = trifluoromethoxy: COCC(=O)CC(=O)OC(F)(F)F → COC/C(O)=C/C(=O)OC(F)(F)F

| R | barrier (eV) | reaction energy (eV) |
|---|---|---|
| trifluoromethoxy | 2.68 ± 0.04 | -0.09 ± 0.04 |
| difluoromethyl | 2.58 ± 0.03 | -0.16 ± 0.03 |
| H | 2.58 ± 0.01 | 0.00 ± 0.01 |
| cyano | 2.53 ± 0.03 | -0.09 ± 0.03 |
| chloromethyl | 2.83 ± 0.03 | -0.14 ± 0.03 |